Calculated barriers (gas phase, no zero-point energy; machine-learned potential)

**S=C1NNC12[BH-]1C[S+]12**
* S=C1N[NH+]=C1[BH-]1CS1, barrier 106 ± 3 kJ/mol
* N=C1S[S+]2C[BH-]2C1=N, barrier 154 ± 9 kJ/mol
* SC1=NNC12[BH-]1C[S+]12, barrier 202 ± 2 kJ/mol
* S=C/[BH-]=C1/N[NH+]=C1S, barrier 237 ± 9 kJ/mol